Loss of hydrogen: 25 computed examples (gas phase, electronic energies; products apart; closed-shell steps only; machine-learned potential)

barrier, reaction energy in kJ/mol
CN(C)[SiH2]OC[Si](C)(C)C | CN1C[SiH]1OC[Si](C)(C)C.[H][H] | 373 ± 3 | 204 ± 3
O=CCO[SiH3] | O=C1CO[SiH2]1.[H][H] | 311 ± 2 | 134 ± 1
OCCO[SiH3] | C1CO[SiH2]O1.[H][H] | 172 ± 2 | -46 ± 2
CCO[SiH3] | CC1O[SiH2]1.[H][H] | 365 ± 1 | 198 ± 1
CO[SiH2]CO | CO[SiH]1CO1.[H][H] | 237 ± 2 | 84 ± 2
CO[SiH2][SiH3] | [H][H].[SiH3][SiH]1CO1 | 363 ± 2 | 192 ± 1
CO[SiH2]CCl | CO/[SiH]=C\Cl.[H][H] | 345 ± 2 | 242 ± 2
C=C1C=CC[C@@H]2C(=[NH2+])O[BH2-][C@H]12 | BOC(=N)C1=CC(=C)C=CC1.[H][H] | 324 ± 3 | 114 ± 3
CS(=O)CO[SiH2]C(F)(F)F | O=S1CO[SiH](C(F)(F)F)C1.[H][H] | 306 ± 3 | 46 ± 3
CO[SiH2]OCBr | BrCO[SiH]1CO1.[H][H] | 362 ± 2 | 202 ± 2
OCO[SiH2][SiH3] | C1O[SiH2][SiH2]O1.[H][H] | 205 ± 2 | -13 ± 1
CC(C)CO[SiH2]B(O)O | CC(C)CO[SiH]1OB1O.[H][H] | 230 ± 3 | 100 ± 3
CCO[SiH2]CO | CCO[SiH]1CO1.[H][H] | 239 ± 2 | 84 ± 2
C=CCCO[SiH2]C | C=C1CCO[SiH]1C.[H][H] | 312 ± 2 | 53 ± 2
CO[SiH2]C(C)C | CO[SiH]=C(C)C.[H][H] | 360 ± 2 | 242 ± 2
NCCO[SiH3] | NCC1O[SiH2]1.[H][H] | 355 ± 2 | 198 ± 1
COCO[SiH2][Si](C)(C)C | C[Si](C)(C)[SiH]1COCO1.[H][H] | 311 ± 3 | 69 ± 3
NC[SiH2]OC[SiH3] | [H][H].[SiH3]CO[SiH]1CN1 | 300 ± 2 | 142 ± 2
COCCO[SiH2]C(=O)O | COCCO[SiH]1OC1=O.[H][H] | 236 ± 3 | 121 ± 3
C[Si](C)(C)CO[SiH3] | C[Si]1(C)CO[SiH2]C1.[H][H] | 292 ± 2 | 39 ± 2
COCO[SiH2]C(=O)O | COCO[SiH]1OC1=O.[H][H] | 254 ± 2 | 109 ± 2
CO[SiH2]C(F)F | CO[SiH]=C(F)F.[H][H] | 352 ± 2 | 267 ± 2
C[C@@H]1NCO[C@@H]1N | CC1=NCOC1N.[H][H] | 432 ± 2 | 93 ± 2
CC[SiH2]OC | C/C=[SiH]\OC.[H][H] | 383 ± 2 | 240 ± 2
FC(F)(F)CO[SiH2]S | FC(F)(F)CO[SiH]=S.[H][H] | 198 ± 2 | 104 ± 2